Loss of hydrogen fluoride, calculated (electronic energies, gas phase; products apart; closed-shell steps only; ±0.6 kcal/mol)

barrier, reaction energy in kcal/mol
CCC#CC(F)/C=C\O → CCC#C/C=C/C=O.F: 22.1, -0.7
COC(O)(F)C#CF → COC(=O)C#CF.F: 31.7, -3.9
C=C(C)C(F)NC(C)C → C=C(C)/C=N/C(C)C.F: 35.3, 7.5
CC1=CNCC1F → Cc1cc[nH]c1.F: 37.7, -9.7
CSC(F)NS → CS/C=N\S.F: 38.9, 6.9
CC(=O)C[NH2+][B-](F)(F)F → CC(=O)CNB(F)F.F: 43.3, 31.3
CC(F)=C=C1CC(Br)=CO1 → CC#Cc1cc(Br)co1.F: 48.3, -8.0
OCONCF → C=NOCO.F: 52.3, 4.8
N[SiH2]PC(O)(F)Br → F.N[SiH2]/P=C(/O)Br: 53.6, 13.1
CCCC(F)CN → CC/C=C/CN.F: 58.8, 15.8
CC(=O)NCC(F)CN → CC(=O)NC/C=C/N.F: 63.6, 14.0
NCC(F)COC(F)(F)F → F.N/C=C/COC(F)(F)F: 67.4, 8.8
C[C@@]1(O)[C@H](F)CN[C@]1(Cl)Br → C[C@@]1(O)C=CN[C@]1(Cl)Br.F: 67.5, 10.8
NCC(F)CF → C=C(F)CN.F: 68.8, 10.5
C=CC(F)(F)F → C=C=C(F)F.F: 87.1, 47.8